Computed reactions, easiest found (gas phase, no zero-point energy; reactants and products apart)

**C/N=C(\N)CCl.C1=CCSC=C1**

| product | reaction energy (kcal/mol) | barrier (kcal/mol) |
|---|---|---|
| CN1[C@H]2C=C[C@H](CS2)[C@]1(N)CCl | -13.7 ± 0.8 | 35.9 ± 0.9 |
| CN(/C(N)=C/Cl)C1C=CSCC1 | -4.4 ± 0.8 | 40.3 ± 0.9 |
| CN1[C@H]2C=C[C@H](CS2)[C@@]1(N)CCl | -16.1 ± 0.9 | 41.1 ± 0.8 |
| C=N[C@](N)(CCl)[C@H]1CC=CCS1 | -8.5 ± 0.8 | 41.3 ± 0.8 |
| C=N[C@](N)(CCl)[C@@H]1CC=CCS1 | -9.1 ± 0.8 | 45.5 ± 0.8 |
| C/N=C(/CCl)NC1C=CCCS1 | -9.7 ± 0.8 | 51.1 ± 0.8 |
| C/N=C(/CCl)NC1C=CCSC1 | -8.3 ± 0.8 | 65.1 ± 0.9 |

**NCOC#CC1CC1**

| product | reaction energy (kcal/mol) | barrier (kcal/mol) |
|---|---|---|
| C=N.O=C=CC1CC1 | -8.3 ± 0.6 | 22.2 ± 0.6 |
| NCC(=C=O)C1CC1 | -31.1 ± 0.6 | 41.0 ± 0.6 |

**CC1(C)CON1.NC1=C=NN=C1**

| product | reaction energy (kcal/mol) | barrier (kcal/mol) |
|---|---|---|
| CC1(C)NOCC12N=NC=C2N | -104.7 ± 0.8 | 20.7 ± 0.8 |

**S=C(Cl)C1CNC1**

| product | reaction energy (kcal/mol) | barrier (kcal/mol) |
|---|---|---|
| C=NC/C=C(\S)Cl | -0.8 ± 0.5 | 31.1 ± 0.5 |
| ClC1=CCNCS1 | -19.2 ± 0.5 | 37.8 ± 2.1 |
| Cl.S=C=C1CNC1 | 26.0 ± 0.5 | 48.1 ± 0.6 |
| SC(Cl)=C1CNC1 | 7.0 ± 0.5 | 62.1 ± 0.5 |
| Cl[C@]12NC[C@H]1CS2 | -1.9 ± 0.5 | 71.3 ± 0.5 |